Lowest calculated barriers found (gas phase, no zero-point energy; closed-shell steps only; from a machine-learned potential, ±3 kJ/mol)

COC[C@@]1([C@@H](Cl)Br)CS1
→ COC/C(CS)=C(\Cl)Br: barrier 272 kJ/mol; ΔE +19 kJ/mol